Retro-[2+2] cycloaddition, calculated barrier and reaction energy (gas phase, no zero-point energy; products apart; closed-shell steps only; from a machine-learned potential)

barrier, reaction energy in kcal/mol
CCC1OCS1>>C=S.CCC=O  34.4 ± 0.5  9.2 ± 0.5
C[C@H]1NO[C@@H]1Cl>>CC=N.O=CCl  38.4 ± 2.0  -34.6 ± 0.4
CC[C@]1([C@@H](N)O)CCO1>>C=C.CCC(=O)C(N)O  61.8 ± 0.6  5.0 ± 0.6
CC1=CSC1O>>C#CC.OC=S  70.6 ± 0.4  24.5 ± 0.4
CCC1(C#N)CCO1>>C=C(C#N)CC.C=O  57.2 ± 2.1  9.6 ± 0.6
CC1C(=O)CP1Cl>>C=PCl.CC=C=O  51.1 ± 0.5  37.7 ± 0.5